Calculated reaction energies (gas phase, no zero-point energy; reactants and products apart; closed-shell steps only; ±0.03 eV)

reactant: CNC(C)C1(NC)CC1
product: C/C=C(/NC)C(C)NC
reaction energy: -0.58 eV

reactant: CNC(C)C1(NC)CC1
product: C.C/N=C/C1(NC)CC1
reaction energy: 0.39 eV

reactant: CNC(C)C1(NC)CC1
product: CCNC.[CH2-][NH+]=C1CC1
reaction energy: 2.96 eV

---

reactant: C#CP(C(=O)S)C1(C)CNC1
product: C#CP(C(O)=S)C1(C)CNC1
reaction energy: 0.14 eV

reactant: C#CP(C(=O)S)C1(C)CNC1
product: C=C=PC(=O)S.CC1=CNC1
reaction energy: 1.20 eV

reactant: C#CP(C(=O)S)C1(C)CNC1
product: C=C1CNC1.C=C=PC(=O)S
reaction energy: 1.27 eV

reactant: C#CP(C(=O)S)C1(C)CNC1
product: C#C/P=C(\O)S.CC1=CNC1
reaction energy: 1.66 eV

reactant: C#CP(C(=O)S)C1(C)CNC1
product: C[C@@]12CN[C@@H]1CC#P2C(=O)S
reaction energy: 1.29 eV

---

reactant: NOC1COCCO1
product: C=COC(CO)ON
reaction energy: 0.42 eV

reactant: NOC1COCCO1
product: C=COCC(O)ON
reaction energy: 0.31 eV

reactant: NOC1COCCO1
product: NOCC1OCCO1
reaction energy: 0.20 eV

---

reactant: CC1(O)C=C1Cl.FCC1C[SiH2]1
product: C[C@@]1(O)[C@@H]([Si@@H]2C[C@@H]2CF)[C@@H]1Cl
reaction energy: -2.30 eV

---

reactant: CCCC(C)(C)C(C)(N)O
product: CCCC(C)(C)C(C)=O.N
reaction energy: 0.19 eV

reactant: CCCC(C)(C)C(C)(N)O
product: CCCC(C)(C)C(C)=N.O
reaction energy: 0.46 eV

reactant: CCCC(C)(C)C(C)(N)O
product: C.CCCC(C)(C)C(N)=O
reaction energy: -0.33 eV

reactant: CCCC(C)(C)C(C)(N)O
product: C.CC/C=C(\C)C(C)(N)O
reaction energy: 0.76 eV

---

reactant: C/[O+]=C(/CS(C)(=O)=O)OC(C)=O
product: C=C(O)O/C(CS(C)(=O)=O)=[O+]\C
reaction energy: 1.04 eV

---

reactant: CSB(S)O/C(C)=C(/C)Cl
product: CSB(S)C(C)(Cl)C(C)=O
reaction energy: 0.55 eV

reactant: CSB(S)O/C(C)=C(/C)Cl
product: CSB1O[C@@H](C)[C@@](C)(Cl)S1
reaction energy: -0.72 eV

reactant: CSB(S)O/C(C)=C(/C)Cl
product: C=C=C(C)OB(S)SC.Cl
reaction energy: 1.53 eV

reactant: CSB(S)O/C(C)=C(/C)Cl
product: C=C=C(C)Cl.CSB(O)S
reaction energy: 1.33 eV

reactant: CSB(S)O/C(C)=C(/C)Cl
product: C[C@@H](Cl)[C@@]1(C)CSB(S)O1
reaction energy: -0.93 eV

reactant: CSB(S)O/C(C)=C(/C)Cl
product: C=C(Cl)C(C)=O.CSBS
reaction energy: 2.02 eV

reactant: CSB(S)O/C(C)=C(/C)Cl
product: C[C@@H]1OB(S)SC[C@]1(C)Cl
reaction energy: -0.83 eV

---

reactant: CCC1(C)N=NCCN1
product: C=C.CC1=NNCCN1
reaction energy: 0.52 eV

reactant: CCC1(C)N=NCCN1
product: C=C(CC)NCCN=N
reaction energy: 0.51 eV

reactant: CCC1(C)N=NCCN1
product: CCC1(C)[N-]N=CC[NH2+]1
reaction energy: 1.55 eV

reactant: CCC1(C)N=NCCN1
product: CCC1(C)[N-]NCC=[NH+]1
reaction energy: 1.70 eV

reactant: CCC1(C)N=NCCN1
product: C=C(CC)/N=N\CCN
reaction energy: 0.86 eV

reactant: CCC1(C)N=NCCN1
product: C/C=C(C)/N=N\CCN
reaction energy: 0.78 eV

reactant: CCC1(C)N=NCCN1
product: CC.CC1=NCCN=N1
reaction energy: 0.59 eV